Computed reactions and their energies (electronic energies, gas phase; reactants and products apart; closed-shell steps only)

# C1=NC2=C(C1)S2.CN(C)P
* CN(C)PC1N=CCC1=S, ΔE = -92.4 ± 0.7 kcal/mol

# C/C(OC#N)=C(\C)C(N)[SiH3]
* C=C=C(C)C(N)[SiH3].N=C=O, ΔE = +4.4 ± 0.7 kcal/mol
* C/C(C=N)=C(\C)OC#N.[SiH4], ΔE = +18.0 ± 0.7 kcal/mol

# O=C(F)C1(Br)NC1=O
* O=c1[nH]c(Br)c(F)o1, ΔE = -21.6 ± 0.6 kcal/mol
* O=C=N/C(Br)=C(\O)F, ΔE = -15.6 ± 0.6 kcal/mol
* N=C(C(=O)F)C(=O)Br, ΔE = -21.5 ± 0.6 kcal/mol
* N=C1OC1(Br)C(=O)F, ΔE = +8.4 ± 0.6 kcal/mol

# C/C(N)=C1/C=NOOC1C
* C/C(N)=C(/C=[N+]=O)C(C)[O-], ΔE = +18.9 ± 2.1 kcal/mol
* CC(=O)C(/C=N\O)=C(\C)N, ΔE = -59.3 ± 0.7 kcal/mol
* CC(=O)O/N=C\C=C(\C)N, ΔE = -63.2 ± 0.7 kcal/mol

# CNCC(C)(C)C(=N)N
* CN1CC(C)(C)C1(N)N, ΔE = +12.2 ± 0.6 kcal/mol
* CNCC(C)(C)C#N.N, ΔE = +8.7 ± 0.6 kcal/mol
* CNCC(C)C.N=C=N, ΔE = +24.6 ± 0.6 kcal/mol

# C=C1OC2CP1C(=O)S2
* C=C1OC=CP1C(=O)S, ΔE = +15.4 ± 0.6 kcal/mol
* C#CP1CC(O)SC1=O, ΔE = +21.9 ± 0.6 kcal/mol

# NC(N)OC(=O)CP
* N=CN.O=C(O)CP, ΔE = +8.5 ± 0.6 kcal/mol
* NC(=O)CP.NC=O, ΔE = -1.1 ± 0.6 kcal/mol
* NC(N)OC1(O)CP1, ΔE = +25.5 ± 0.6 kcal/mol
* NC(N)O.O=C1CP1, ΔE = +46.1 ± 0.6 kcal/mol
* N[C@H]1N[C@@](O)(CP)O1, ΔE = +22.8 ± 0.6 kcal/mol

# C=C(CPC)/C(C)=C/N
* C=C(C)/C(C)=C/N.C=P, ΔE = +28.3 ± 0.6 kcal/mol
* C/C(=C\N)C1(C)CP1C, ΔE = +0.6 ± 0.6 kcal/mol
* C=C=C(C)CN.C=PC, ΔE = +45.4 ± 0.6 kcal/mol
* CPC/C(C)=C(\C)C=N, ΔE = 0.0 ± 0.6 kcal/mol